[R][SiH2]Cl with 2-methoxybutadiene (addition): computed barriers for 15 substituents R (electronic energies, gas phase; relative to separate molecules; lowest routes found; from a machine-learned potential, ±0.8 kcal/mol)

R = trifluoromethoxy: C=CC(=C)OC.FC(F)(F)O[SiH2]Cl → C/C=C(\C[SiH](Cl)OC(F)(F)F)OC

R,barrier / kcal/mol,reaction energy / kcal/mol
methylsulfinyl,21.4,-34.3
H,29.4,-31.9
fluoro,28.3,-33.1
carboxy,25.4,-33.6
ethyl,32.1,-32.8
trimethylsilyl,28.8,-31.7
allyl,30.2,-32.0
aminomethyl,29.1,-31.2
trifluoromethoxy,27.5,-34.0
phenoxy,32.4,-34.6
propargyl,32.9,-32.5
hydroxy,30.6,-35.4
dimethylamino,30.3,-31.1
formyl,23.0,-33.0
methyl,31.3,-32.5